Computed reactions, easiest found (gas phase, electronic energies; reactants and products apart; from a machine-learned potential)

product, reaction energy, barrier (kcal/mol)

Start: CN1CC=CC1.F/N=C1\CC1=S
CN1C[C@@H]2SC3=C(C3)N(F)[C@@H]2C1	-18.4 ± 0.8	14.7 ± 0.9
CN1CCC(N(F)C2=CC2=S)C1	-32.6 ± 0.8	30.8 ± 0.9


Start: C=C(N)SC.N[SiH]1CN1
C=C(N[SiH](N)NC)SC	-61.9 ± 0.7	21.8 ± 0.6
C=C(CN[SiH](N)N)SC	-68.7 ± 0.7	24.4 ± 0.6
C=C(N[SiH](N)CN)SC	-44.9 ± 0.6	25.4 ± 0.6


Start: C=CN(C)P1CO1
C=CN(C)[P+](=C)[O-]	-11.9 ± 0.5	52.6 ± 2.2
C=CN(C)PC=O	6.6 ± 0.5	53.9 ± 2.1
C/C=N/C.C1=PO1	56.4 ± 0.5	68.7 ± 0.5
C/C=N\C.C1=PO1	59.9 ± 0.5	69.9 ± 0.5


Start: CC1[SH+][BH2-]C(O)C1=O
BSC(C)/C(O)=C/O	4.0 ± 0.6	29.0 ± 0.6
BSC(C)C(=O)CO	-11.9 ± 0.6	51.0 ± 0.6
CC1[SH+][BH2-]O/C1=C\O	-8.9 ± 0.6	53.5 ± 0.6
CC1[SH+][BH2-]C2OC21O	15.5 ± 0.6	62.0 ± 0.6


Start: CC(N)C#CNCS
C[C@@H](N)[C@H]1[C]NCS1	-8.7 ± 0.6	29.0 ± 0.6
C=S.CC(N)C=C=N	10.2 ± 0.6	30.8 ± 0.6
CC(N)C#C[NH2+]C[S-]	33.4 ± 0.6	39.8 ± 0.6
CC(N)/C=C/NC=S	-34.8 ± 0.6	60.1 ± 0.6
CC1[NH2+]/C1=C\[N-]CS	28.8 ± 0.6	74.4 ± 0.6
C#CNCS.CC=N	20.5 ± 0.6	76.6 ± 0.6


Start: C=C/C(=C/NCC)OC
CCNC1CC=C1OC	10.0 ± 0.6	37.6 ± 0.6
C=O.CC=C=CNCC	27.8 ± 0.6	64.0 ± 0.7
C.C=C/C(=C/N=C)OC	17.6 ± 0.6	89.5 ± 2.1


Start: B1CC2=NNC=C12.O=C(F)/N=N\C(O)=[NH+]/[O-]
O/C1=N/N=C(/F)OBCc2n[nH]cc2ON1	-84.7 ± 1.1	11.8 ± 2.4
C=C1N=[NH+]C=C1BO/C(F)=N/N=C(/O)N[O-]	-49.9 ± 2.3	12.8 ± 2.3
Cc1n[nH]cc1B/[N+]([O-])=C(O)/N=N\C(=O)F	-67.5 ± 1.1	26.6 ± 1.3


Start: CCNC(O)S.OCC1=NCC1
CCN[C@@H](S)O[C@]1(CO)CCN1	-12.8 ± 0.8	34.7 ± 0.8